Lowest calculated barriers found (gas phase, no zero-point energy; reactants and products apart; closed-shell steps only; from a machine-learned potential)

# C[C@H]1CC[C@@](C)(C=N)C1

| product | reaction energy (kcal/mol) | barrier (kcal/mol) | kind |
|---|---|---|---|
| C=CC(C)C/C(C)=C\N | 18.2 ± 0.6 | 61.3 ± 0.6 |  |
| CCC(C)CC(C)=C=N | 21.9 ± 0.6 | 84.5 ± 2.1 |  |


# C/C=C/N(C=S)O/C(Br)=C\C

| product | reaction energy (kcal/mol) | barrier (kcal/mol) | kind |
|---|---|---|---|
| C[C@H](/C=N/C=S)[C@H](C)C(=O)Br | -56.0 ± 0.8 | 10.5 ± 0.8 | [3,3] sigmatropic shift |
| C/C=C/N=C/SC(C)C(=O)Br | -56.5 ± 0.8 | 17.8 ± 0.8 | [3,3] sigmatropic shift |
| C/C=C/N(C=S)C(C)C(=O)Br | -57.7 ± 0.8 | 19.1 ± 0.8 | [1,3] shift of a group |
| C/C=C/N=C\SC(C)C(=O)Br | -51.4 ± 0.8 | 23.6 ± 0.8 | [3,3] sigmatropic shift |


# C=C(/C=C(/C)N)C/N=C\C

| product | reaction energy (kcal/mol) | barrier (kcal/mol) | kind |
|---|---|---|---|
| C/C=N\C/C(C)=C/C(C)=N | 1.9 ± 0.7 | 33.2 ± 0.7 | [1,5] hydrogen shift |
| C=C[N-]C/C(C)=C/C(C)=[NH2+] | 49.3 ± 2.1 | 54.8 ± 0.7 | [1,6] hydrogen shift |


# NC(=C=S)[C@H]1[C@H](O)OP1Br

| product | reaction energy (kcal/mol) | barrier (kcal/mol) | kind |
|---|---|---|---|
| NC(=C=S)/C=C/O.O=PBr | 8.4 ± 0.7 | 25.9 ± 0.7 | retro-[2+2] cycloaddition |
| N/C(C=S)=C\P(Br)OC=O | -29.7 ± 0.7 | 36.8 ± 0.7 |  |
| NC1=CC(O)OP(Br)C1=S | -30.4 ± 0.7 | 37.8 ± 0.7 | [1,3] shift of a group |
| NC(=C=S)/C=P\Br.O=CO | 12.5 ± 0.7 | 52.0 ± 0.8 | retro-[2+2] cycloaddition |
| N=C(C=S)[C@H]1[C@H](O)OP1Br | -11.0 ± 0.7 | 55.4 ± 2.1 | [1,3] hydrogen shift |


# C=C[SiH](O)N(O)SC

| product | reaction energy (kcal/mol) | barrier (kcal/mol) | kind |
|---|---|---|---|
| C=C[Si](O)(O)NSC | -84.9 ± 0.6 | 13.0 ± 0.6 |  |
| C=C[SiH](O)O/N=[SH]\C | 21.2 ± 0.6 | 53.5 ± 0.6 |  |
| C/[S+]=N/[SiH]([O-])O.C=C | 4.4 ± 0.6 | 56.8 ± 0.6 | loss of ethylene |
| C=C.CSN(O)[SiH]=O | 40.9 ± 0.6 | 60.7 ± 0.6 | loss of ethylene |
| C=C/[Si](O)=N\SC.O | -9.4 ± 0.6 | 62.7 ± 0.6 | loss of water |
| CSN(O)[Si@H]1O[C@H]1C | 29.9 ± 0.6 | 71.5 ± 0.6 |  |


# C=C(F)[N+]1=C=C([O-])CC1

| product | reaction energy (kcal/mol) | barrier (kcal/mol) | kind |
|---|---|---|---|
| C=C(F)N1[C@H]2C(=O)C[C@H]21 | -2.3 ± 0.6 | 59.0 ± 0.6 |  |
| C=C(F)[N+]#C/C([O-])=C\C | 18.8 ± 0.6 | 75.2 ± 2.1 |  |
| C#C[N+]1=C=C([O-])CC1.F | 35.5 ± 0.6 | 89.2 ± 0.6 | loss of hydrogen fluoride |


# C=C[C@H](C)[C@H](F)CC(=C)O

| product | reaction energy (kcal/mol) | barrier (kcal/mol) | kind |
|---|---|---|---|
| C[C@H]1CCCC(=O)C[C@H]1F | -27.7 ± 0.7 | 44.0 ± 0.7 |  |


# CCC(N)N=O.CNC#CF

| product | reaction energy (kcal/mol) | barrier (kcal/mol) | kind |
|---|---|---|---|
| CCC(N)N([O-])C(F)=C=[NH+]C | -45.6 ± 0.8 | 16.6 ± 2.1 | addition |